Loss of acetaldehyde: 5 computed examples (electronic energies, gas phase; closed-shell steps only; machine-learned potential, ±0.5 kcal/mol)

barrier in kcal/mol
CCOC(N)/C=C(/P)N=O → CC=O.N/C=C\C(P)N=O: 40
C=C=C[C@H](C=C)[C@@H](C)O → C=C/C=C/C=C.CC=O: 42
C=C=C[C@H](C=C)[C@@H](C)O → C=C=C/C=C\C.CC=O: 44
C1COON1 → CC=O.N=O: 46
CC(O)N1CCC=C1Br → BrC1=CCCN1.CC=O: 49